[R]COC(C)=O with water (addition): computed barriers against R (gas phase, electronic energies; relative to separate molecules; lowest routes found)

R = chloromethyl: CC(=O)OCCCl.O → CC(O)(O)OCCCl

| R | barrier (kcal/mol) | reaction energy (kcal/mol) |
|---|---|---|
| formyl | 43.1 ± 0.3 | 1.2 ± 0.3 |
| 2-hydroxyethyl | 44.3 ± 0.4 | 5.2 ± 0.4 |
| methoxy | 43.9 ± 0.3 | 2.0 ± 0.3 |
| methylsulfonyl | 36.2 ± 0.7 | -1.7 ± 0.7 |
| ethyl | 43.3 ± 0.3 | 4.0 ± 0.3 |
| chloromethyl | 42.0 ± 0.6 | 3.0 ± 0.6 |
| vinyl | 43.0 ± 0.3 | 4.2 ± 0.3 |
| difluoromethyl | 42.5 ± 0.7 | 3.3 ± 0.6 |